Easiest reactions found, calculated (gas phase, electronic energies; products apart; closed-shell steps only)

Reactant: ClC=C=C1CCC2ON12
Product: OC1CCC(C#CCl)=N1
Barrier: 50.7 ± 0.7 kcal/mol
Reaction energy: -41.1 ± 0.6 kcal/mol

Reactant: ClC=C=C1CCC2ON12
Product: C#CC1=CCC2ON12.Cl
Barrier: 55.5 ± 0.7 kcal/mol
Reaction energy: 16.7 ± 0.6 kcal/mol

Reactant: COC1(O)CCC(O)=N1
Product: COC1(O)CCC(=O)N1
Barrier: 42.2 ± 0.6 kcal/mol
Reaction energy: -10.3 ± 0.6 kcal/mol

Reactant: COC1(O)CCC(O)=N1
Product: CO.O=C1CCC(O)=N1
Barrier: 42.4 ± 0.6 kcal/mol
Reaction energy: 6.6 ± 0.6 kcal/mol

Reactant: COC1(O)CCC(O)=N1
Product: COC(=O)CCC(=N)O
Barrier: 51.1 ± 0.6 kcal/mol
Reaction energy: -7.6 ± 0.6 kcal/mol

Reactant: COC1(O)CCC(O)=N1
Product: CC/C(O)=N\C(=O)OC
Barrier: 71.9 ± 0.7 kcal/mol
Reaction energy: -7.0 ± 0.6 kcal/mol

Reactant: C=CC(C)(C)C(=C)SS
Product: C=C1SSC(C)C1(C)C
Barrier: 38.3 ± 0.7 kcal/mol
Reaction energy: -21.8 ± 0.6 kcal/mol

Reactant: C=CC(C)(C)C(=C)SS
Product: C=C1SSCCC1(C)C
Barrier: 55.6 ± 0.6 kcal/mol
Reaction energy: -21.5 ± 0.6 kcal/mol

Reactant: C=CC(C)(C)C(=C)SS
Product: CC1(C)[C@@H]2CC[C@@]21SS
Barrier: 57.7 ± 2.1 kcal/mol
Reaction energy: 6.2 ± 0.6 kcal/mol

Reactant: C=CC(C)(C)C(=C)SS
Product: C=CC(C)(C)C1CS1=S
Barrier: 59.1 ± 2.1 kcal/mol
Reaction energy: 9.3 ± 0.6 kcal/mol

Reactant: C=CC(C)(C)C(=C)SS
Product: C#C.CC(C)=C(C)SS
Barrier: 67.5 ± 0.6 kcal/mol
Reaction energy: 34.3 ± 0.7 kcal/mol

Reactant: C=CC(C)(C)C(=C)SS
Product: C#CSS.CC=C(C)C
Barrier: 68.2 ± 0.7 kcal/mol
Reaction energy: 36.9 ± 0.7 kcal/mol

Reactant: OP1N2OCSN21
Product: C=O.OP1=N[N+]=1[S-]
Barrier: 7.6 ± 0.5 kcal/mol
Reaction energy: -6.0 ± 0.5 kcal/mol

Reactant: OP1N2OCSN21
Product: O=CS.OP1=NN=1
Barrier: 29.8 ± 0.5 kcal/mol
Reaction energy: -31.8 ± 0.5 kcal/mol

Reactant: CC(C)(S)C=C=S
Product: CC(C)=CC(=S)S
Barrier: 36.7 ± 0.5 kcal/mol
Reaction energy: -11.1 ± 0.5 kcal/mol

Reactant: CC(C)(S)C=C=S
Product: CC1(C)SC1C=S
Barrier: 40.2 ± 2.1 kcal/mol
Reaction energy: -6.9 ± 0.5 kcal/mol

Reactant: CC(C)(S)C=C=S
Product: CC(C)([S-])CC#[S+]
Barrier: 45.8 ± 0.6 kcal/mol
Reaction energy: 40.8 ± 2.1 kcal/mol

Reactant: CC(C)(S)C=C=S
Product: CC1(C)CC(=S)S1
Barrier: 52.9 ± 0.5 kcal/mol
Reaction energy: -17.4 ± 0.5 kcal/mol

Reactant: CC(C)(S)C=C=S
Product: CC(C)=C=C=S.S
Barrier: 55.8 ± 2.1 kcal/mol
Reaction energy: 25.6 ± 0.5 kcal/mol

Reactant: CC(C)(S)C=C=S
Product: C#CS.C=C(C)S
Barrier: 57.6 ± 0.5 kcal/mol
Reaction energy: 40.0 ± 0.5 kcal/mol

Reactant: CC(C)(S)C=C=S
Product: CC(C)(S)C#CS
Barrier: 59.1 ± 0.5 kcal/mol
Reaction energy: 14.3 ± 0.5 kcal/mol

Reactant: CC(C)(S)C=C=S
Product: CC(=S)/C=C(\C)S
Barrier: 73.8 ± 0.5 kcal/mol
Reaction energy: -6.6 ± 0.5 kcal/mol

Reactant: C[C@@]12CNN[C@@H]1OC2
Product: C=O.CC1=CNNC1
Barrier: 46.2 ± 0.6 kcal/mol
Reaction energy: 17.5 ± 0.6 kcal/mol

Reactant: C[C@@]12CNN[C@@H]1OC2
Product: CC1(CO)C=NNC1
Barrier: 55.3 ± 0.6 kcal/mol
Reaction energy: -14.8 ± 0.6 kcal/mol

Reactant: C[C@@]12CNN[C@@H]1OC2
Product: C=C(C)CNNC=O
Barrier: 58.4 ± 0.6 kcal/mol
Reaction energy: -12.8 ± 0.6 kcal/mol

Reactant: C[C@@]12CNN[C@@H]1OC2
Product: CC1(C=O)CNNC1
Barrier: 78.5 ± 0.6 kcal/mol
Reaction energy: -11.1 ± 0.6 kcal/mol